Isomers by computed energy, kcal/mol (gas phase, no zero-point energy; best shapes found; from a machine-learned potential, ±0.3 kcal/mol)

CBOC(C)CC(=O)Cl  0.0
CBOCCCC(=O)Cl  1.8
C[BH2-][O+]1CC1CC(=O)Cl  68.4

---

B1CCCO1  0.0
C=CBOC  17.3
COB1CC1  34.1
C=[O+][BH-]1CC1  70.5